Computed reactions, easiest found (gas phase, electronic energies; products apart; closed-shell steps only)

Reactant: O=C(OCB(O)O)OCC(F)(F)F
Product: OB1COC(O)(OCC(F)(F)F)O1
Reaction energy: 0.60 ± 0.04 eV
Barrier: 2.14 ± 0.04 eV

Reactant: O=C(OCB(O)O)OCC(F)(F)F
Product: O=C(OCC(F)(F)F)OB(O)CO
Reaction energy: 0.36 ± 0.04 eV
Barrier: 2.89 ± 0.04 eV

Reactant: O=C(OCB(O)O)OCC(F)(F)F
Product: F.O=C(OC=C(F)F)OCB(O)O
Reaction energy: 1.50 ± 0.04 eV
Barrier: 3.57 ± 0.04 eV

Reactant: COC(=O)OCc1ccco1
Product: C=C1OC=CC1OC(=O)OC
Reaction energy: 0.67 ± 0.02 eV
Barrier: 2.11 ± 0.02 eV

Reactant: COC(=O)OCc1ccco1
Product: C[C@]12COC(=O)O[C@H]1C=CO2
Reaction energy: -0.03 ± 0.02 eV
Barrier: 3.62 ± 0.02 eV

Reactant: COC(=O)OCc1ccco1
Product: COC=O.O=Cc1ccco1
Reaction energy: 0.86 ± 0.02 eV
Barrier: 3.95 ± 0.02 eV

Reactant: COC(=O)OCc1ccco1
Product: COC(=O)O/C=C1/C=CCO1
Reaction energy: 0.72 ± 0.02 eV
Barrier: 3.95 ± 0.02 eV

Reactant: COC(=O)OCc1ccco1
Product: C=C=CC(=O)COC(=O)OC
Reaction energy: 1.21 ± 0.02 eV
Barrier: 3.96 ± 0.02 eV

Reactant: COC(=O)OCc1ccco1
Product: CO[C]O.O=Cc1ccco1
Reaction energy: 2.74 ± 0.02 eV
Barrier: 4.40 ± 0.02 eV

Reactant: COC(=O)OCc1ccco1
Product: C=O.O[C]OCc1ccco1
Reaction energy: 3.16 ± 0.02 eV
Barrier: 4.76 ± 0.02 eV

Reactant: CC(C)COC(=O)OCF
Product: C=C(C)C.O=C(O)OCF
Reaction energy: 0.61 ± 0.03 eV
Barrier: 2.24 ± 0.03 eV

Reactant: CC(C)COC(=O)OCF
Product: CC(C)COCF.O=C=O
Reaction energy: -0.17 ± 0.03 eV
Barrier: 3.26 ± 0.03 eV

Reactant: CC(C)COC(=O)OCF
Product: CC1COC(=O)C1.OCF
Reaction energy: 0.56 ± 0.03 eV
Barrier: 3.73 ± 0.03 eV

Reactant: CC(C)COC(=O)OCF
Product: CC(CO)CC(=O)OCF
Reaction energy: 0.25 ± 0.03 eV
Barrier: 4.24 ± 0.03 eV

Reactant: CC(C)COC(=O)OCF
Product: CC(C)(COC=O)OCF
Reaction energy: 0.58 ± 0.03 eV
Barrier: 4.49 ± 0.03 eV

Reactant: COC(=O)OCc1ccncc1
Product: C=C1C=CN=CC1OC(=O)OC
Reaction energy: 1.35 ± 0.04 eV
Barrier: 2.58 ± 0.04 eV

Reactant: COC(=O)OCc1ccncc1
Product: CO[C@]12OCC3=C[C@H](N=C[C@H]31)O2
Reaction energy: 2.93 ± 0.04 eV
Barrier: 3.59 ± 0.04 eV

Reactant: COC(=O)OCc1ccncc1
Product: COC(=O)OCc1c[c-][nH+]cc1
Reaction energy: 1.88 ± 0.04 eV
Barrier: 3.84 ± 0.04 eV

Reactant: COC(=O)OCc1ccncc1
Product: CO[C]O.O=Cc1ccncc1
Reaction energy: 2.76 ± 0.04 eV
Barrier: 3.97 ± 0.09 eV